Computed reactions and their energies (gas phase, no zero-point energy; reactants and products apart)

**CC1C=C1OC(F)=C=S**

| product | reaction energy (eV) | kind |
|---|---|---|
| C[C@H]1C2=[O+]C(F)=C([S-])[C@H]21 | -0.95 ± 0.09 | ring closure (ring of 5) |
| C[C@H]1C2=[O+]C(F)=C([S-])[C@@H]21 | -0.97 ± 0.09 | ring closure (ring of 5) |
| C/C=C/C12OC1(F)C2=S | -1.02 ± 0.09 |  |

* * *

**C=C=CN1CCCC1(C)F**

| product | reaction energy (eV) | kind |
|---|---|---|
| C=C=CN1CCCC1=C.F | 0.75 ± 0.03 | loss of hydrogen fluoride |
| C=C=CNCCCC(=C)F | 1.00 ± 0.03 |  |
| FC12CCC=CN1CCC2 | -1.52 ± 0.03 |  |

* * *

**B/C(C)=C(\C)F.F/C(S)=C1/CN1**

| product | reaction energy (eV) | kind |
|---|---|---|
| B[C@H](C)[C@@](C)(F)[C@]1(C(F)=S)CN1 | -1.65 ± 0.04 | addition |

* * *

**S=NCC1(Cl)OP1**

| product | reaction energy (eV) | kind |
|---|---|---|
| ClC12CN1SPO2 | -1.43 ± 0.09 |  |
| [S-]N1CC(Cl)=[O+]P1 | -0.24 ± 0.09 | [1,3] shift of a group |
| OP/C(Cl)=C/N=S | -0.83 ± 0.09 |  |

* * *

**NCCN(O)C1NS1**

| product | reaction energy (eV) | kind |
|---|---|---|
| NCC[NH+]([O-])C1NS1 | 0.81 ± 0.02 |  |
| N=C(S)N(O)CCN | -1.10 ± 0.02 |  |
| NC/C=N/C1NS1.O | -1.08 ± 0.02 | loss of water |

* * *

**COCN(C#N)C(C)N**

| product | reaction energy (eV) | kind |
|---|---|---|
| CC=N.COCN=C=N | 1.01 ± 0.03 |  |
| C=CN.COCN=C=N | 1.14 ± 0.03 |  |
| COCN1[C]NCC1N | 0.82 ± 0.03 |  |
| C.COCN(C#N)C=N | 0.65 ± 0.03 | loss of methane |

* * *

**CC(=O)[NH2+]Cc1ccc(C)cc1**

| product | reaction energy (eV) | kind |
|---|---|---|
| C/C(O)=[NH+]/Cc1ccc(C)cc1 | -0.69 ± 0.04 | [1,3] hydrogen shift |

* * *

**CCCC(=C=O)OCl**

| product | reaction energy (eV) | kind |
|---|---|---|
| CCCC(=O)C(=O)Cl | -2.90 ± 0.02 | [1,3] shift of a group |